Computed reactions and barriers (gas phase, no zero-point energy; machine-learned potential, ±0.6 kcal/mol)

reactant: CC(/C(Cl)=[C:2](\C)N)=[CH2:1]
product: CC1=C(Cl)[C:2](C)(N)[CH2:1]1
bonds: formed C1–C2
barrier: 37.0 kcal/mol
reaction energy: 7.9 kcal/mol

reactant: CC(/C(Cl)=C(/N)[CH3:2])=[CH2:1]
product: CC(=C(Cl)C(N)=[CH2:2])[CH3:1]
bonds: broken C2–H3; formed C1–H3
barrier: 38.2 kcal/mol
reaction energy: 2.8 kcal/mol

reactant: C=C(C)/C(Cl)=C(\[CH3:1])[NH2:2]
product: C=C(C)[C-](Cl)C(=[CH2:1])[NH3+:2]
bonds: broken C1–H3; formed N2–H3
barrier: 77.2 kcal/mol
reaction energy: 55.8 kcal/mol

reactant: CCC1([C:1]#[C:2]F)C[SiH2:3]1
product: CC[C@]12C[Si@H:3]1/[C:1]2=[CH:2]/F
bonds: broken Si3–H4; formed C1–Si3, C2–H4
barrier: 43.7 kcal/mol
reaction energy: -27.8 kcal/mol